Isomers, calculated energies in kcal/mol (gas phase, electronic energies; best shapes found; from a machine-learned potential, ±0.8 kcal/mol)

isomer,energy
CC1C2=CCCN1C(=O)S2,0.0
CC1C([S-])=CCCN1C#[O+],26.9
C[C@@H]1N2CC[C@@H]3O[C@]24S[C@]314,67.7

---

isomer,energy
C[C@@H]1SCC(C)(C)N[C@@]1(N)Cl,0.0
CCSCC(C)(C)/N=C(/N)Cl,12.8
CCSCC(C)(C)/N=C(\N)Cl,13.5
CC(=S)C(N)(Cl)NC(C)(C)C,18.7